Calculated reactions, lowest barriers found (gas phase, no zero-point energy; products apart; closed-shell steps only; machine-learned potential)

reaction, barrier, reaction energy (kcal/mol)
N#CCCC(=O)C(=O)O -> N#CC/C=C1/OC1(O)O | 63 ± 1 | +47 ± 1
N#CCCC(=O)C(=O)O -> N#CC1CC(=O)C1(O)O | 68 ± 2 | +24 ± 1
N#CCCC(=O)C(=O)O -> O=C1CC=C=NC1(O)O | 74 ± 1 | +57 ± 1
N#CCCC(=O)C(=O)O -> N#CC/C=C(\O)C(=O)O | 76 ± 1 | +1 ± 1
N#CCCC(=O)C(=O)O -> N#CCCC=O.O=C=O | 76 ± 1 | -8 ± 1